Lowest calculated barriers found (electronic energies, gas phase; reactants and products apart; closed-shell steps only)

reactant: C#COC(C)=O.O=CO
product: C#COC(C)(O)OC=O
barrier: 15.4 ± 0.4 kcal/mol
reaction energy: -1.1 ± 0.4 kcal/mol

reactant: C#COC(C)=O.O=CO
product: C#CO.CC(=O)OC=O
barrier: 39.4 ± 0.4 kcal/mol
reaction energy: 8.6 ± 0.4 kcal/mol

reactant: C#COC(C)=O.O=CO
product: C=C(OC=O)OC(C)=O
barrier: 47.3 ± 0.4 kcal/mol
reaction energy: -38.0 ± 0.4 kcal/mol

reactant: C=C(C)C(=O)CCC(=O)SC
product: C=C(C)C1(O)CC=C(SC)O1
barrier: 47.5 ± 0.8 kcal/mol
reaction energy: 18.6 ± 0.8 kcal/mol

reactant: C=C(C)C(=O)CCC(=O)SC
product: C=C(C)C1=CCC(O)(SC)O1
barrier: 50.2 ± 0.8 kcal/mol
reaction energy: 14.9 ± 0.8 kcal/mol

reactant: C=C(C)C(=O)CCC(=O)SC
product: CSC(=O)CCC1=C(C)CO1
barrier: 57.6 ± 0.8 kcal/mol
reaction energy: 28.4 ± 0.8 kcal/mol

reactant: C#C.Cl
product: C=CCl
barrier: 46.6 ± 0.2 kcal/mol
reaction energy: -31.4 ± 0.2 kcal/mol

reactant: C#CC1CO1.CBC
product: CB(C)/C=C/C1CO1
barrier: 3.8 ± 0.6 kcal/mol
reaction energy: -53.0 ± 0.6 kcal/mol

reactant: C#CC1CO1.CBC
product: C=C(B(C)C)C1CO1
barrier: 4.6 ± 0.6 kcal/mol
reaction energy: -51.8 ± 0.6 kcal/mol

reactant: C#CC1CO1.CBC
product: CB/C(=C\C)C1CO1
barrier: 17.7 ± 0.6 kcal/mol
reaction energy: -42.6 ± 0.6 kcal/mol

reactant: C#CC1CO1.CBC
product: C#CC(C)OB(C)C
barrier: 31.5 ± 0.6 kcal/mol
reaction energy: -80.3 ± 0.6 kcal/mol

reactant: CC(=O)CC(=O)CCC(=O)[SiH3]
product: CC1=CC(=O)CCC(O)([SiH3])O1
barrier: 33.2 ± 0.8 kcal/mol
reaction energy: 5.3 ± 0.8 kcal/mol

reactant: CC(=O)CC(=O)CCC(=O)[SiH3]
product: CC(=O)CC1(O)CC=C([SiH3])O1
barrier: 40.9 ± 0.8 kcal/mol
reaction energy: -2.6 ± 0.8 kcal/mol

reactant: CC(=O)CC(=O)CCC(=O)[SiH3]
product: CC(=O)CC1=CCC(O)([SiH3])O1
barrier: 42.5 ± 0.8 kcal/mol
reaction energy: 6.5 ± 0.8 kcal/mol

reactant: CC(=O)CC(=O)CCC(=O)[SiH3]
product: CC(=O)CC1CCC(=O)[SiH2]O1
barrier: 42.7 ± 0.8 kcal/mol
reaction energy: -33.0 ± 0.8 kcal/mol

reactant: CC(=O)CC(=O)CCC(=O)[SiH3]
product: CC(=O)/C=C(/O)CCC(=O)[SiH3]
barrier: 60.2 ± 0.8 kcal/mol
reaction energy: 7.2 ± 0.8 kcal/mol

reactant: CC(=O)CC(=O)CCC(=O)[SiH3]
product: CC(=O)CC(=O)C/C=C(\O)[SiH3]
barrier: 71.3 ± 0.8 kcal/mol
reaction energy: 2.6 ± 0.8 kcal/mol

reactant: CC1(N=O)CC1.CCCCBr
product: Br.CCCC[C@@H]1C[C@]1(C)N=O
barrier: 73.5 ± 0.8 kcal/mol
reaction energy: -2.6 ± 0.8 kcal/mol

reactant: COC(=N)/C=C(/C)N
product: CO/C(N)=C/C(C)=N
barrier: 12.2 ± 0.6 kcal/mol
reaction energy: 7.8 ± 0.6 kcal/mol

reactant: COC(=N)/C=C(/C)N
product: CC(=N)C=C=N.CO
barrier: 50.0 ± 0.6 kcal/mol
reaction energy: 39.9 ± 0.6 kcal/mol

reactant: COC(=N)/C=C(/C)N
product: C/C(N)=C/C#N.CO
barrier: 62.3 ± 0.6 kcal/mol
reaction energy: 12.6 ± 0.6 kcal/mol

reactant: CC(C)/C(S)=C\S
product: CC(C)C(=[SH+])C[S-]
barrier: 44.0 ± 0.5 kcal/mol
reaction energy: 43.0 ± 2.1 kcal/mol

reactant: CC(C)/C(S)=C\S
product: CC(C)C1(S)CS1
barrier: 45.5 ± 0.5 kcal/mol
reaction energy: -2.5 ± 0.5 kcal/mol

reactant: CC(C)/C(S)=C\S
product: CC(C)C(=S)CS
barrier: 52.2 ± 0.5 kcal/mol
reaction energy: -3.5 ± 0.5 kcal/mol

reactant: CC(C)/C(S)=C\S
product: CC(C)C(S)C=S
barrier: 60.3 ± 0.5 kcal/mol
reaction energy: 0.7 ± 0.5 kcal/mol

reactant: CC(C)/C(S)=C\S
product: CC(C)C(=S)C=S.[H][H]
barrier: 60.8 ± 0.5 kcal/mol
reaction energy: 30.8 ± 0.5 kcal/mol

reactant: CC(C)/C(S)=C\S
product: C.C/C=C(\S)C=S
barrier: 63.5 ± 0.6 kcal/mol
reaction energy: 14.2 ± 0.5 kcal/mol

reactant: CC(C)/C(S)=C\S
product: C.C/C=C(/S)C=S
barrier: 66.2 ± 0.5 kcal/mol
reaction energy: 15.2 ± 0.5 kcal/mol

reactant: C[C@@H]1CCC(=O)[C@@H]1F
product: C=CCC/C(O)=C/F
barrier: 71.7 ± 0.6 kcal/mol
reaction energy: 27.7 ± 0.6 kcal/mol

reactant: C[C@@H]1CCC(=O)[C@@H]1F
product: C=C(C)C(F)C(=C)O
barrier: 89.3 ± 2.1 kcal/mol
reaction energy: 23.4 ± 0.6 kcal/mol

reactant: C[C@@H]1CCC(=O)[C@@H]1F
product: CC1=CC(=O)CC1.F
barrier: 123.0 ± 0.6 kcal/mol
reaction energy: 0.4 ± 0.6 kcal/mol

reactant: C#CC#CC.c1cc[nH]c1
product: CC1=C=C=C[C@@H]2NC=C[C@H]12
barrier: 39.9 ± 0.7 kcal/mol
reaction energy: 18.5 ± 0.7 kcal/mol

reactant: C#CC#CC.c1cc[nH]c1
product: C=C=C=C(C)c1cc[nH]c1
barrier: 57.1 ± 0.7 kcal/mol
reaction energy: -31.1 ± 0.7 kcal/mol

reactant: N#CC(F)(F)C1CC1
product: FC1=NC1(F)C1CC1
barrier: 70.9 ± 0.6 kcal/mol
reaction energy: 37.4 ± 0.6 kcal/mol

reactant: N#CC(F)(F)C1CC1
product: [C-]#[N+]CCC=C(F)F
barrier: 76.1 ± 2.1 kcal/mol
reaction energy: 13.9 ± 0.6 kcal/mol

reactant: N#CC(F)(F)C1CC1
product: F.N#CC(F)=C1CC1
barrier: 79.0 ± 0.6 kcal/mol
reaction energy: 26.7 ± 0.6 kcal/mol

reactant: N#CC(F)(F)C1CC1
product: N#C/C(F)=C\CCF
barrier: 80.2 ± 0.6 kcal/mol
reaction energy: -2.5 ± 0.6 kcal/mol

reactant: N#CC(F)(F)C1CC1
product: F.N#C[C@]1(F)[C@@H]2C[C@@H]21
barrier: 81.3 ± 0.6 kcal/mol
reaction energy: 34.7 ± 0.6 kcal/mol

reactant: N#CC(F)(F)C1CC1
product: FC1(F)[C]N[C@@H]2C[C@@H]21
barrier: 90.3 ± 0.6 kcal/mol
reaction energy: 34.2 ± 0.6 kcal/mol

reactant: N#CC(F)(F)C1CC1
product: N#CC1CCC1(F)F
barrier: 96.7 ± 0.7 kcal/mol
reaction energy: -12.1 ± 0.6 kcal/mol

reactant: N#CC(F)(F)C1CC1
product: N=C1[C@@H]2C[C@@H]2C1(F)F
barrier: 103.1 ± 0.6 kcal/mol
reaction energy: 16.4 ± 0.6 kcal/mol

reactant: C#CCO.P
product: C=C(P)CO
barrier: 46.3 ± 0.4 kcal/mol
reaction energy: -40.0 ± 0.4 kcal/mol

reactant: C#CCO.P
product: C#CCOP.[H][H]
barrier: 67.8 ± 0.4 kcal/mol
reaction energy: 6.8 ± 0.3 kcal/mol